Computed reactions, easiest found (electronic energies, gas phase; products apart; machine-learned potential, ±0.6 kcal/mol)

C=NP(C#CN1CO1)CC
* C#N.CCP=C=CN1CO1, reaction energy +8 kcal/mol, Ea = 35 kcal/mol


CCOC(N)(F)CN
* CCOC(=N)CN.F, reaction energy +9 kcal/mol, Ea = 32 kcal/mol
* CCO.N=C(F)CN, reaction energy +18 kcal/mol, Ea = 60 kcal/mol
* CCO.N/C=C(\N)F, reaction energy +29 kcal/mol, Ea = 69 kcal/mol
* C=C.NCC(N)(O)F, reaction energy +15 kcal/mol, Ea = 70 kcal/mol
* CCO/C(N)=C/N.F, reaction energy +20 kcal/mol, Ea = 77 kcal/mol


C/C=C(\OC)C(=S)Cl
* COC(=C=S)C(C)Cl, reaction energy +10 kcal/mol, Ea = 46 kcal/mol
* CO[C@@]12S[C@]1(Cl)[C@@H]2C, reaction energy +33 kcal/mol, Ea = 48 kcal/mol
* C=C/C(OC)=C(/S)Cl, reaction energy +5 kcal/mol, Ea = 67 kcal/mol
* CC(C)C(=O)C(=S)Cl, reaction energy -19 kcal/mol, Ea = 79 kcal/mol